Addition, calculated barrier and reaction energy (electronic energies, gas phase; relative to separate molecules; from a machine-learned potential)

(barrier, reaction energy; kJ/mol)
- BCC(F)C#C.CN=C1CCC1 → BCC(F)=C=CC1(NC)CCC1: 144 ± 4, -79 ± 4
- C=CC(F)C=S.ClC1=C=NCN1 → C=C/C(F)=C\SN1C=C(Cl)NC1: 7 ± 4, -249 ± 4
- C=COC#CC.C[SiH2]C=C=N → C=CO/C=C(\C)C(=N)/C=[SiH]\C: 178 ± 3, -150 ± 3
- COCC(=O)S.NC(F)N=O → COC[C@@](O)(S)N[C@H](F)N=O: 179 ± 3, -4 ± 3
- CC(=O)C(N)F.OC12CCN1S2 → C[C@@](O)(O[C@@]12CCN1S2)[C@H](N)F: 156 ± 4, -48 ± 4
- C=c1nnoc1=C.CC1NCO1 → Cc1onnc1CCC1NCO1: 198 ± 9, -175 ± 4